Computed reactions, easiest found (gas phase, electronic energies; closed-shell steps only; from a machine-learned potential)

O=C(CF)C1NN1
1. N=[NH+]/C=C(\[O-])CF; barrier 45.3 ± 0.5 kcal/mol, energy change -6.9 ± 0.5 kcal/mol
2. N=[NH+]/C=C(/[O-])CF; barrier 45.9 ± 0.5 kcal/mol, energy change -3.4 ± 0.5 kcal/mol
3. O[C@]1(CF)[C@H]2NN21; barrier 61.9 ± 2.1 kcal/mol, energy change +26.3 ± 0.5 kcal/mol
4. OC(CF)=C1NN1; barrier 77.0 ± 0.5 kcal/mol, energy change +22.2 ± 0.5 kcal/mol
5. O=C(F)CC1NN1; barrier 89.6 ± 0.5 kcal/mol, energy change -19.5 ± 0.5 kcal/mol